Computed activation energies (gas phase, electronic energies; relative to the pair in contact; from a machine-learned potential)

reaction, barrier (kcal/mol)
COC(=O)/C=C/c1ccco1.[OH-]>>COC(=O)/C=C/c1[c-]cco1.O,2.9 ± 0.5
COC(=O)/C=C/C(C)=O.[OH-]>>COC([O-])=C=CC(C)=O.O,1.9 ± 0.4
COC(=O)/C=C/C(C)=O.[OH-]>>C=C([O-])/C=C/C(=O)OC.O,2.8 ± 0.4
COC(=O)/C=C/C(C)=O.[OH-]>>COC(=O)C(O)/C=C(\C)[O-],5.2 ± 0.4
COC(=O)/C=C/c1ccccc1.[OH-]>>COC([O-])=C=Cc1ccccc1.O,3.6 ± 0.5
COC(=O)/C=C/c1ccccc1.[OH-]>>CO/C([O-])=C\C(O)c1ccccc1,5.5 ± 0.5
C=CC/C=C/C(=O)OC.C[S-]>>C=CCC(/C=C(/[O-])OC)SC,6.8 ± 0.8
C=CC/C=C/C(=O)OC.C[S-]>>C=CCSC.[CH-]=CC(=O)OC,56.5 ± 0.8
C#C/C=C/C(=O)OC.C[S-]>>CO/C([O-])=C\C=C=CSC,6.1 ± 0.7
C#C/C=C/C(=O)OC.C[S-]>>C#C/C=C/C(=O)[O-].CSC,52.9 ± 0.7
C#C/C=C/C(=O)OC.C[S-]>>C#CC(/C=C(/[O-])OC)CS,55.0 ± 0.8
COC(=O)/C=C/OC(F)(F)F.C[S-]>>COC([O-])(/C=C/OC(F)(F)F)SC,8.4 ± 0.9
COC(=O)/C=C/OC(F)(F)F.C[S-]>>COC(=O)/C=C/[O-].CSC(F)(F)F,53.3 ± 0.9
COC(=O)/C=C\CCO.C[S-]>>CO/C([O-])=C/C=C\CO.CS,13.3 ± 0.8
COC(=O)/C=C\CCO.C[S-]>>CSC.O=C([O-])/C=C\CCO,50.0 ± 0.8
COC(=O)/C=C/CO.C[S-]>>CO/C([O-])=C/C(CO)SC,4.8 ± 0.7